Easiest reactions found, calculated (electronic energies, gas phase; reactants and products apart; closed-shell steps only)

OC1NC=C1P.P[C@@H]1C2=C[C@@H]21
- O=C/C(P)=C\N[C@@H]1C=C[C@@H]1P: energy change -416 ± 3 kJ/mol; Ea = -23 ± 3 kJ/mol

* * *

O=C1C[C@@H]2S[C@]12CF
- C=CSC(=C=O)CF: energy change 18 ± 2 kJ/mol; Ea = 157 ± 2 kJ/mol
- O=C1CC(S)=C1CF: energy change -13 ± 2 kJ/mol; Ea = 217 ± 9 kJ/mol
- O=C1CC=C(CF)S1: energy change -117 ± 2 kJ/mol; Ea = 228 ± 9 kJ/mol
- O=C1C=CC1(S)CF: energy change 18 ± 2 kJ/mol; Ea = 258 ± 3 kJ/mol
- O=C1C[C@@H]2S[C@H](F)[C@H]12: energy change 0 ± 2 kJ/mol; Ea = 348 ± 9 kJ/mol

* * *

NC(F)=C=CO.O/C(F)=C\CS
- N/C(F)=C(/C=O)C(O)(F)CCS: energy change -246 ± 4 kJ/mol; Ea = 79 ± 4 kJ/mol  (addition)
- N=C(F)/C(=C/O)C(O)(F)CCS: energy change -214 ± 4 kJ/mol; Ea = 92 ± 4 kJ/mol  (addition)

* * *

C[C@@H](CO)C[C@@H](F)Cl
- CC(/C=C/F)CO.Cl: energy change 90 ± 2 kJ/mol; Ea = 232 ± 2 kJ/mol  (loss of hydrogen chloride)
- CC(/C=C/Cl)CO.F: energy change 68 ± 2 kJ/mol; Ea = 261 ± 2 kJ/mol  (loss of hydrogen fluoride)
- C=C(C)CC(F)Cl.O: energy change 46 ± 2 kJ/mol; Ea = 306 ± 2 kJ/mol  (loss of water)
- C=O.CCCC(F)Cl: energy change 83 ± 2 kJ/mol; Ea = 405 ± 2 kJ/mol  (loss of formaldehyde)
- C[C@@H](O)CC[C@@H](F)Cl: energy change -6 ± 2 kJ/mol; Ea = 449 ± 3 kJ/mol

* * *

CCCC(C)(C)CC#CO
- C=C=CO.CCC=C(C)C: energy change 73 ± 2 kJ/mol; Ea = 251 ± 2 kJ/mol
- C=C(C)CCC.C=C=CO: energy change 76 ± 2 kJ/mol; Ea = 260 ± 2 kJ/mol
- CCCC(C)(C)CC=C=O: energy change -120 ± 2 kJ/mol; Ea = 263 ± 2 kJ/mol

* * *

CC1=C(SN)CNO1
- C=C1ONCC1=S.N: energy change 42 ± 2 kJ/mol; Ea = 201 ± 2 kJ/mol  (loss of ammonia)
- CC1ONCC1=S=N: energy change 97 ± 2 kJ/mol; Ea = 335 ± 9 kJ/mol  ([1,4] hydrogen shift)

* * *

C=C=NC(Cl)COC
- CC#N.CO/C=C\Cl: energy change -37 ± 2 kJ/mol; Ea = 190 ± 3 kJ/mol
- C#C/N=C/COC.Cl: energy change 119 ± 2 kJ/mol; Ea = 225 ± 2 kJ/mol  (loss of hydrogen chloride)
- C=C=NC(=C)Cl.CO: energy change 59 ± 2 kJ/mol; Ea = 281 ± 2 kJ/mol  (loss of methanol)
- C=C=NCC(Cl)OC: energy change -20 ± 2 kJ/mol; Ea = 288 ± 2 kJ/mol

* * *

C=C(C)C1(CC)NCS1
- C=C(C)/C(CC)=[NH+]/C[S-]: energy change 46 ± 3 kJ/mol; Ea = 109 ± 3 kJ/mol  (ring opening)
- C=C(C)/C(CC)=[NH+]\C[S-]: energy change 56 ± 3 kJ/mol; Ea = 119 ± 3 kJ/mol  (ring opening)
- C=[NH+]C([S-])(CC)C(=C)C: energy change 84 ± 3 kJ/mol; Ea = 148 ± 3 kJ/mol  (ring opening)
- C=C.CC(C)=C1NCS1: energy change 94 ± 3 kJ/mol; Ea = 251 ± 3 kJ/mol  (loss of ethylene)

* * *

C[BH-](C)OC(=[OH+])CCC#N
- CBOC(C)(O)CCC#N: energy change -80 ± 3 kJ/mol; Ea = 143 ± 3 kJ/mol  ([1,3] shift of a group)
- CB(C)OC1(O)CCC1=N: energy change -13 ± 3 kJ/mol; Ea = 264 ± 3 kJ/mol
- CB(C)OC1(O)CCC=N1: energy change -107 ± 3 kJ/mol; Ea = 284 ± 3 kJ/mol
- CB(C)O/C(O)=C\CC#N.[H][H]: energy change 40 ± 3 kJ/mol; Ea = 349 ± 3 kJ/mol  (loss of hydrogen)

* * *

CN/C(OC)=C(/C)F
- CN=C=C(C)F.CO: energy change 126 ± 2 kJ/mol; Ea = 270 ± 2 kJ/mol  (loss of methanol)

* * *

CCC1(N)CCO1
- C=C(N)CC.C=O: energy change 65 ± 2 kJ/mol; Ea = 159 ± 2 kJ/mol  (retro-[2+2] cycloaddition)
- CCC(=N)CCO: energy change -40 ± 2 kJ/mol; Ea = 223 ± 2 kJ/mol
- C=C.CCC(N)=O: energy change -28 ± 2 kJ/mol; Ea = 229 ± 2 kJ/mol  (retro-[2+2] cycloaddition)

* * *

CC#COC(CC)(NC)OC
- CC#CO/C(CC)=N/C.CO: energy change 71 ± 3 kJ/mol; Ea = 258 ± 3 kJ/mol  (loss of methanol)